Isomers by computed energy, kJ/mol (gas phase, no zero-point energy; best shapes found; ±2 kJ/mol)

CN=C=CCF < CC1N=C1CF < CN1[C@@H]2C[C@@]21F < C=[N+]1C[C-]1CF < CN1C=C1CF < C[NH+]1C=C1[CH-]F
0, 43, 174, 207, 212, 274

C=C1COC=C1CF < C=C(C)/C(C=O)=C/F < O=CC(CF)=C1CC1
0, 9, 77

C=C/C(C)=C/C(C#N)=N/O < C=C/C(C)=C\C(C#N)=N\O < CC1=CCC1/C(C#N)=N/O
0, 7, 37

C[Si@@H](Cl)[C@@H]1CCC=C[C@@H]1O < C[SiH2][C@@]1(Cl)CCC=C[C@@H]1O < C[SiH2]C(Cl)CC/C=C\C=O
0, 164, 216

N[C@@H]1COC[C@H]1S ≈ C=C(S)CC(N)O < CC(=S)C(N)CO < C=C(S)C(N)CO < C[C@@]1(S)OC[C@H]1N < C[C@@]1(S)N[C@@H]1CO < C[C@@]1(S)N[C@H]1CO
0, 0, 6, 22, 46, 66, 72

C=C1C=NC(C(=O)O)S1 < O=c1cncc(CO)s1 < OC1=CN=CC2(CO2)S1 < OC12C=NC=C(CO1)S2
0, 61, 190, 281